Computed reactions and their energies (gas phase, electronic energies; reactants and products apart; closed-shell steps only)

N.N#C/C=C\CN

| product | reaction energy (kcal/mol) |
|---|---|
| N=C=CC(N)CN | 11.4 ± 0.5 |
| N=C(N)/C=C\CN | -8.4 ± 0.5 |
| N#CC(N)CCN | -13.5 ± 0.5 |

CNC.Cc1ccc(/C=C\C#N)cc1

| product | reaction energy (kcal/mol) |
|---|---|
| Cc1ccc(C(CC#N)N(C)C)cc1 | -17.1 ± 1.0 |

CC(=O)[S+]1CC1C1CCC1

| product | reaction energy (kcal/mol) |
|---|---|
| C=C(/[S+]=C(/C)O)C1CCC1 | -1.5 ± 0.7 |

F.N#C/C=C\[SiH3]

| product | reaction energy (kcal/mol) |
|---|---|
| N#C/C=C\[SiH2]F.[H][H] | -27.4 ± 0.4 |
| C=CC#N.F[SiH3] | -31.6 ± 0.4 |
| N=C=CC[SiH2]F | -38.6 ± 0.4 |
| N=C(F)/C=C\[SiH3] | -5.4 ± 0.4 |
| N#CCC(F)[SiH3] | -6.7 ± 0.4 |
| N#CC(F)C[SiH3] | -8.6 ± 0.4 |

c1ccc(C(c2ccco2)c2cccs2)cc1

| product | reaction energy (kcal/mol) |
|---|---|
| C1=C[C@@H]2C(=CC1)[C@@H](c1cccs1)c1occc12 | 27.1 ± 1.2 |

COC/C=C\C#N

| product | reaction energy (kcal/mol) |
|---|---|
| CO/C=C/C=C=N | 22.0 ± 0.5 |
| CO/C=C/C1C=N1 | 39.8 ± 0.5 |
| C=C=CC#N.CO | 28.6 ± 0.5 |
| C/N=C1/C=CCO1 | -11.4 ± 0.5 |
| COCC=C=C=N | 39.6 ± 0.5 |